Calculated reaction energies (gas phase, electronic energies; products apart; closed-shell steps only)

reaction, reaction energy (kcal/mol)
O[C@@](Cl)(CF)[C@@]1(Cl)CCO1>>Cl.O=C(CF)C1(Cl)CCO1,14.3 ± 0.7
COC(C)OCNS>>C=[NH+][S-].COC(C)O,18.8 ± 0.6
COC(C)OCNS>>C=NS.COC(C)O,13.4 ± 0.6
COC(C)OCNS>>COC(C)OC=N.S,-4.0 ± 0.6
COC(C)OCNS>>C=O.COC(C)NS,18.0 ± 0.6
CSCC(N)(O)c1ccc(F)cc1>>CSCC(=O)c1ccc(F)cc1.N,7.3 ± 0.9
CSCC(N)(O)c1ccc(F)cc1>>CSCC(=N)c1ccc(F)cc1.O,12.3 ± 0.9
CSCC(N)(O)c1ccc(F)cc1>>CSCC(N)=O.Fc1ccccc1,-0.1 ± 0.9
C=C(C)C(=O)[C@@H](N)[C@H](C)N>>CC(C)=C=O.CC(N)C=N,24.2 ± 0.7
C=C(C)C(=O)[C@@H](N)[C@H](C)N>>C[C@H](N)[C@@H]1NC(C)(C)C1=O,2.1 ± 0.7
[O-]c1nc([NH2+]SC23CP2C3)ns1>>O=c1nc(NSC23CP2C3)[nH]s1,-26.3 ± 0.8
CC(C)(C)CC(N)O>>CC(C)(C)CC=O.N,9.2 ± 0.6
CC(C)(C)CC(N)O>>CC(C)(C)CC=N.O,11.6 ± 0.6
CC(C)(C)CC(N)O>>CC(C)(C)/C=C/N.O,13.6 ± 0.6
CC(C)(C)CC(N)O>>CC(C)(C)/C=C/O.N,17.2 ± 0.6
CC(C)(C)CC(N)O>>CC(C)(C)CC(N)=O.[H][H],6.3 ± 0.6
CC(C)(C)CC(N)O>>CC(C)(C)C.NC=O,-2.7 ± 0.6
CC(C)(C)CC(N)O>>CC(C)(C)C.N=CO,8.1 ± 0.6
O=C(F)OC(=O)C(=O)OCCl>>O=C(F)C(=O)OCCl.O=C=O,-17.0 ± 0.8
O=C(F)OC(=O)C(=O)OCCl>>O=C(F)O[C]OCCl.O=C=O,32.0 ± 0.8
O=C(F)OC(=O)C(=O)OCCl>>C=O.O=C(F)OC(=O)C(=O)Cl,25.4 ± 0.8
C=CC(N)(O)CC#CC>>C=C=CC.C=CC(=N)O,12.1 ± 0.6
C=CC(N)(O)CC#CC>>C=C=C(N)CC#CC.O,29.1 ± 0.6
C=CC(N)(O)CC#CC>>CC1=C=C[C@@](N)(O)[C@@H]1C,31.4 ± 0.6
C=CC(N)(O)CC#CC>>C=C=C(N)O.C=C=CC,42.3 ± 0.6
C=CC(N)(O)CC#CC>>CC1=C=C[C@@](N)(O)[C@H]1C,30.0 ± 0.6
C=CC(N)(O)CC#CC>>C=CC1(O)CC=C(C)N1,-25.0 ± 0.6
Nc1ccc(CC(N)O)cc1>>N.Nc1ccc(CC=O)cc1,12.5 ± 0.8
Nc1ccc(CC(N)O)cc1>>N=CCc1ccc(N)cc1.O,15.0 ± 0.8
Nc1ccc(CC(N)O)cc1>>C=C1C=CC(N)=CC1.N=CO,44.3 ± 0.8
Nc1ccc(CC(N)O)cc1>>Cc1ccc(N)cc1.NC=O,2.0 ± 0.8
Nc1ccc(CC(N)O)cc1>>NC1=CC=C2C[C@@H](N)O[C@H]2C1,23.4 ± 0.8
Nc1ccc(CC(N)O)cc1>>NC1=CC[C@@]2(C=C1)C[C@@H](O)N2,40.5 ± 0.8
Nc1ccc(CC(N)O)cc1>>N=C1C=CC(CC(N)O)=CC1,27.8 ± 0.8
NC1OCNS1>>C=[NH+][S-].NC=O,15.6 ± 0.4
NC1OCNS1>>N=CSNCO,3.7 ± 0.5
NC1OCNS1>>C=NSC(N)O,9.1 ± 0.4
C=CC(=S)C(O)CC>>CC=C=S.CCC=O,20.4 ± 0.6
C=CC(=S)C(O)CC>>C=C/C(S)=C(\O)CC,-0.1 ± 0.6
C=CC(=S)C(O)CC>>C=C=C(S)C(O)CC,18.1 ± 0.6
C=CC(=S)C(O)CC>>C=CC(=S)C=O.CC,16.9 ± 0.6
CNC#C[C@@H]1C[C@@H]1O>>CNC=C=CCC=O,-18.6 ± 0.6
CNC#C[C@@H]1C[C@@H]1O>>CNC#CC(C)C=O,-17.0 ± 0.6